Calculated reactions and barriers (electronic energies, gas phase; products apart; closed-shell steps only)

reactant: OC[C@H]1CC[N:1]([OH:2])[CH2:3][C@@H]1CF
product: OC[C@H]1CC[N:1]=[CH:3][C@@H]1CF.[OH2:2]
bonds: broken N1-O2, C3-H4; formed O2-H4
reaction energy: -0.92 ± 0.03 eV
barrier: 2.85 ± 0.03 eV

reactant: OC[C@H]1C[CH2:1][N:2]([OH:3])C[C@@H]1CF
product: OC[C@H]1C[CH:1]=[N:2]C[C@@H]1CF.[OH2:3]
bonds: broken C1-H4, N2-O3; formed O3-H4
reaction energy: -1.01 ± 0.03 eV
barrier: 2.85 ± 0.03 eV

reactant: O[CH2:1][C@H]1CC[N:2]([OH:3])C[C@@H]1CF
product: O[C@H:1]1[C@H]2CC[N:2]1C[C@@H]2CF.[OH2:3]
bonds: broken C1-H4, N2-O3; formed C1-N2, O3-H4
reaction energy: -0.99 ± 0.03 eV
barrier: 2.95 ± 0.09 eV

reactant: ON1CC[C@H:3]([CH2:2][OH:1])[C@@H](CF)C1
product: ON1CC[C:3](=[CH2:2])C(CF)C1.[OH2:1]
bonds: broken O1-C2, C3-H4; formed O1-H4
reaction energy: 0.48 ± 0.03 eV
barrier: 3.45 ± 0.03 eV

reactant: OC[C@H]1CC[N:1]([OH:2])[CH2:3][C@@H:4]1CF
product: OC[C@H]1CC[N:1]([CH2:3][OH:2])[C@@H:4]1CF
bonds: broken N1-O2, C3-C4; formed N1-C4, O2-C3
reaction energy: -1.00 ± 0.03 eV
barrier: 3.78 ± 0.03 eV